Addition: 15 computed examples (gas phase, electronic energies; relative to separate molecules; closed-shell steps only; ±4 kJ/mol)

reaction energy in kJ/mol
C=C(F)CCF.Cl[C@]12CN[C@H]1O2 | FCC[C@H](F)CN1C[C@]2(Cl)O[C@H]12 | -75
CO/C=C\CS.O[C@H]1[C@@H]2C[C@]12Br | COC[C@@H](CS)O[C@H]1[C@@H]2C[C@@]21Br | -60
CC(=N)C1=NC1.O=C(F)OCS | CC(=N)C1=CN1C(O)(F)OCS | 108
CC1N=NCN1.FC1N=CCN1 | C[C@H]1NC=NN1[C@H]1CN[C@H](F)N1 | -91
C=CC(N)=C=O.C=CNS | C=CN(S)C(N)(C=C)C=O | -83
N#CCCS.N=CC1(Br)CN1 | N=C(CCS)/N=C/C1(Br)CN1 | -37
CC1N=NCN1.FC1N=CCN1 | C[C@H]1NCN([C@H]2CNC(F)=N2)N1 | -66
C=C1SC(C)S1.CC/C(Cl)=C\F | C/C=C(/Cl)[C@H](F)[C@@]1(C)S[C@@H](C)S1 | -98
C=CSN=N.O=C/C=N/CO | C=CSN(N)C(C=O)/N=C\O | -106
Cl[C@H]1C=N[C@@H]1Cl.O=C1CCC1 | Cl[C@@H]1[C@@H](Cl)N[C@@H]1OC1=CCC1 | -22
C=N/C(C)=C/S.NOC1(S)CO1 | C/C(CS)=N/C[C@H]1O[C@]1(S)ON | -104
B/N=C(\C)N.C=CC#CPN1OS1 | C=C/C(B/N=C(\C)N)=C\PN1OS1 | -219
O=CC1(F)NS1.S=C1NOCO1 | O[C@H](SC1=NOCO1)[C@]1(F)NS1 | -64
C#CC(C)(C)C.COC([SiH3])=S | COC(=[SiH2])S/C=C/C(C)(C)C | -11
C=C(O)C=C=O.NC1CSCO1 | N[C@]1(C[C@H](O)C=C=O)CSCO1 | -75